Partners for O=C(O)C1=CC1: lowest calculated barriers found (gas phase, electronic energies; relative to separate molecules; from a machine-learned potential, ±0.5 kcal/mol)

- ozone → O=C(O)[C@]12C[C@H]1OOO2 (barrier 0 kcal/mol, reaction energy -77 kcal/mol)
- borane → B/C=C(\C)C(=O)O (barrier 6 kcal/mol, reaction energy -72 kcal/mol)
- isoprene → CC1=CC[C@]2(C(=O)O)C[C@@H]2C1 (barrier 8 kcal/mol, reaction energy -76 kcal/mol)
- 1,3-butadiene → O=C(O)[C@]12CC=CC[C@H]1C2 (barrier 10 kcal/mol, reaction energy -75 kcal/mol)
- hydroxyborane → O=C(O)[C@H]1C[C@@H]1BO (barrier 10 kcal/mol, reaction energy -68 kcal/mol)
- methylamine → C[NH2+]C1C/C1=C(\[O-])O (barrier 11 kcal/mol, reaction energy 5 kcal/mol)
- pyridine → O=C(O)[C@]12C[C@H]1[C@H]1C=C[C@@H]2C=N1 (barrier 15 kcal/mol, reaction energy -33 kcal/mol)
- hydrogen cyanide → N=COC(=O)C1=CC1 (barrier 23 kcal/mol, reaction energy -2 kcal/mol)
- silane → OC(O[SiH3])=C1CC1 (barrier 29 kcal/mol, reaction energy -43 kcal/mol)
- pyrrole → O=C(O)C1=C[C@H]1[C@@H]1C=CNC1 (barrier 35 kcal/mol, reaction energy 0 kcal/mol)